Isomers by computed energy, kcal/mol (gas phase, no zero-point energy; best shapes found)

C[C@H]1S[C@@]1(N=O)SO < C[C@H]1S[C@@]1(N[O-])[S+]=O < C/C=[S+]\C(N[O-])=S=O
0.0, 14.4 ± 2.1, 29.5 ± 2.1

---

COC(=O)CCC(N)=O < COC1(O)CCC(=O)N1 < COC(=O)CCC(=N)O < COC(=O)C/C=C(\N)O < CO/C(O)=C/CC(N)=O < COC1(O)CCC(=N)O1 < COC1(O)CC=C(N)O1
0.0, 10.3 ± 0.6, 13.0 ± 0.6, 22.4 ± 0.6, 23.4 ± 0.6, 23.7 ± 0.6, 34.6 ± 0.6